Isomers, calculated energies in kcal/mol (electronic energies, gas phase; best shapes found; ±0.7 kcal/mol)

NC(C=O)C/C=C\C1CC1 < C=CCC(C=C)O/C=C/N < C=CC(OCC=N)C1CC1 < C=CC(O/C=C/N)C1CC1
0.0, 14.0, 18.4, 19.6

O=CC(CO)C/C=C/c1cccs1 < C=C/C=C1\SC=C[C@@H]1[C@@H](C=O)CO < C=CC(O/C=C/CO)c1cccs1
0.0, 17.6, 22.4